Computed reactions, easiest found (gas phase, electronic energies; machine-learned potential, ±3 kJ/mol)

{
  "reactant": "CC[C@@]1(C)OCN(O)[C@]1(N)F",
  "reactions_kj_mol": [
    {
      "product": "CCC1(C)OC[NH+]([O-])C1(N)F",
      "reaction_energy": 71,
      "barrier": 207,
      "type": "[1,2] hydrogen shift"
    }
  ]
}